Loss of hydrogen bromide, calculated (gas phase, no zero-point energy; products apart; closed-shell steps only; machine-learned potential, ±2 kJ/mol)

(reaction energy; kJ/mol)
FCC(Br)C1C=C1>>Br.FCC=C1C=C1  99
O[C@H]1SC[C@@H]1C(=S)Br>>Br.OC1SCC1=C=S  105
CC(Br)(CO)CC=N>>Br.CC(C=O)CC=N  55
CC(Cl)=C=C(Br)C(C)(N)Cl>>Br.C=C(Cl)C#CC(C)(N)Cl  91
O=C(Br)CC1=C(Cl)C1>>Br.O=C=CC1=C(Cl)C1  103
C#CC(N)(N)CC(=C)Br>>Br.C#CCC(N)(N)C#C  129